Easiest reactions found, calculated (electronic energies, gas phase; reactants and products apart; ±3 kJ/mol)

**BC.C=CC(=O)OC**
- CBC(C)C(=O)OC: barrier -16 kJ/mol, reaction energy -149 kJ/mol
- C=CC=O.CBOC: barrier 61 kJ/mol, reaction energy -119 kJ/mol
- BCC(C)C(=O)OC: barrier 81 kJ/mol, reaction energy -94 kJ/mol
- C/[O+]=C1\O[BH2-]CC1C: barrier 83 kJ/mol, reaction energy -146 kJ/mol
- BOC.C=CC(C)=O: barrier 150 kJ/mol, reaction energy -92 kJ/mol
- BCC/C=C(\O)OC: barrier 198 kJ/mol, reaction energy 28 kJ/mol
- C.C=CC(=O)OBC: barrier 219 kJ/mol, reaction energy -206 kJ/mol

* * *

**BC.COC(=O)/C=C/CC#N**
- CBC(CCC#N)C(=O)OC: barrier -11 kJ/mol, reaction energy -145 kJ/mol
- CBC(CC#N)CC(=O)OC: barrier -2 kJ/mol, reaction energy -133 kJ/mol
- CO.C[BH2-]/C(C#[O+])=C\CC#N: barrier 323 kJ/mol, reaction energy 149 kJ/mol

* * *

**BC.C/C=C/C(=O)OC**
- CBC(CC)C(=O)OC: barrier -18 kJ/mol, reaction energy -135 kJ/mol
- C/[O+]=C1\O[BH2-][C@@H](C)[C@H]1C: barrier 96 kJ/mol, reaction energy -127 kJ/mol
- C=CC([BH2-]C)/C(O)=[O+]/C: barrier 203 kJ/mol, reaction energy 66 kJ/mol

* * *

**BC.COC(=O)/C=C/OC(F)(F)F**
- CBC(CC(=O)OC)OC(F)(F)F: barrier 20 kJ/mol, reaction energy -133 kJ/mol

* * *

**BC.CC#C/C=C/C(=O)OC**
- CBC(=C/C)/C=C/C(=O)OC: barrier -13 kJ/mol, reaction energy -200 kJ/mol
- CBC(C=C=CC)C(=O)OC: barrier 123 kJ/mol, reaction energy -133 kJ/mol
- CBC(C#CC)/C=C(\O)OC: barrier 188 kJ/mol, reaction energy -11 kJ/mol

* * *

**BC.COC(=O)/C=C/CC(=O)O**
- CBC(CCC(=O)O)C(=O)OC: barrier -21 kJ/mol, reaction energy -144 kJ/mol